Computed reactions, easiest found (gas phase, electronic energies; reactants and products apart)

reaction, barrier, reaction energy (kJ/mol)
CO[C@@H]1N[C@@H]1c1ccc(Cl)cc1>>CO/C=[NH+]\[CH-]c1ccc(Cl)cc1  189 ± 4  77 ± 4
CO[C@@H]1N[C@@H]1c1ccc(Cl)cc1>>COC(=N)Cc1ccc(Cl)cc1  235 ± 9  -125 ± 4
CO[C@@H]1N[C@@H]1c1ccc(Cl)cc1>>COCC(=N)c1ccc(Cl)cc1  267 ± 9  -69 ± 4
CO[C@@H]1N[C@@H]1c1ccc(Cl)cc1>>CO.Clc1ccc(C2C=N2)cc1  278 ± 4  108 ± 4
CO[C@@H]1N[C@@H]1c1ccc(Cl)cc1>>COC1C=C2C=CC(Cl)(C=C2)N1  383 ± 4  239 ± 4
C=NC(C)N=S.N=CC#CSN>>C=NC(C)NS.N#CC#CSN  56 ± 9  -131 ± 9
C=NC(C)N=S.N=CC#CSN>>C=N/C(C)=N/S/C(C=N)=C/SN  67 ± 9  -270 ± 9
C=NC(C)N=S.N=CC#CSN>>CC(N=S)NCC(=C=C=N)SN  136 ± 9  -87 ± 9
C=NC(C)N=S.N=CC#CSN>>CC(N=S)NC/N=C\C#CSN  167 ± 9  -72 ± 9